Calculated barriers (electronic energies, gas phase; relative to separate molecules; machine-learned potential, ±0.7 kcal/mol)

From Cl.N#C/C=C/c1ccc(Cl)cc1

| product | barrier (kcal/mol) |
|---|---|
| N#CC(Cl)Cc1ccc(Cl)cc1 | 53.0 |

* * *

From Cl.N#C/C=C\Oc1ccccc1

| product | barrier (kcal/mol) |
|---|---|
| N=C(Cl)/C=C\Oc1ccccc1 | 34.6 |

* * *

From CC(=O)O/C=C\C#N.Cl

| product | barrier (kcal/mol) |
|---|---|
| CC(=O)OC(Cl)C=C=N | 39.1 |
| CC(=O)OCC(Cl)C#N | 56.8 |